Computed reactions and their energies (gas phase, no zero-point energy; reactants and products apart; ±0.6 kcal/mol)

reactant: N=[C:1]=C1O/C(=C\N)C[NH:2]1
product: N=[CH:1]C1=[N:2]C/C(=C/N)O1
bonds: broken N2–H3; formed C1–H3
reaction energy: -35 kcal/mol

reactant: N=[C:1]=C1O/C(=C\N)[CH2:3][NH:2]1
product: N=[C:1]1C(=[NH:2])O/C(=C\N)[CH2:3]1
bonds: broken N2–C3; formed C1–C3
reaction energy: -42 kcal/mol

reactant: N=[C:1]=[C:2]1NC/[C:3](=C/[NH2:4])O1
product: N=[CH:1][C@:2]12NC[C@@:3]1(C=[NH:4])O2
bonds: broken N4–H5; formed C1–H5, C2–C3
reaction energy: 6 kcal/mol


reactant: C=C(F)O[C:1]#[N:2].CC(CNO)[NH2:3]
product: C=C(F)O[C:1](=[NH:2])[NH:3]C(C)CNO
bonds: broken N3–H4; formed C1–N3, N2–H4
reaction energy: -36 kcal/mol

reactant: CC(N)C[NH:3]O.N#CO[C:2](F)=[CH2:1]
product: C[C@@H](N)C[N:3](O)[C@:2](F)(OC#N)[CH3:1]
bonds: broken N3–H4; formed C1–H4, C2–N3
reaction energy: -37 kcal/mol

reactant: C=C(F)O[C:1]#[N:2].CC(N)[CH2:3]NO
product: C=C(F)O[C:1](=[NH:2])[C@H:3](NO)[C@H](C)N
bonds: broken C3–H4; formed C1–C3, N2–H4
reaction energy: -31 kcal/mol

reactant: CC(N)C[NH:3]O.N#CO[C:2](F)=[CH2:1]
product: C[C@H](N)C[N:3](O)[CH2:1][C@H:2](F)OC#N
bonds: broken N3–H4; formed C1–N3, C2–H4
reaction energy: -29 kcal/mol


reactant: CC(C)(C(=S)N=[CH2:1])[NH2:2]
product: CC1(C)C([S-])=N[CH2:1][NH2+:2]1
bonds: formed C1–N2
reaction energy: 8 kcal/mol

reactant: CC(C)(N)C(N=[CH2:1])=[S:2]
product: CC(C)(N)C1=N[CH2:1][S:2]1
bonds: formed C1–S2
reaction energy: -2 kcal/mol

reactant: C[C:3](C)([C:2](=S)N=[CH2:1])[NH2:4]
product: C[C:3](C)=[NH:4].S=[C:2]=N[CH3:1]
bonds: broken C2–C3, N4–H5; formed C1–H5
reaction energy: 1 kcal/mol

reactant: C[C:3](N)([C:2](=S)N=[CH2:1])[CH3:4]
product: C[C:3](N)=[CH2:4].S=[C:2]=N[CH3:1]
bonds: broken C2–C3, C4–H5; formed C1–H5
reaction energy: 5 kcal/mol

reactant: C=N[C:1](C(C)([CH3:3])[NH2:4])=[S:2]
product: C=N[C@:1]1([SH:2])[C@@](C)([NH2:4])[CH2:3]1
bonds: broken C3–H5, N4–H6; formed C1–C3, S2–H6, N4–H5
reaction energy: 17 kcal/mol